Calculated relative energies of isomers, kJ/mol (gas phase, no zero-point energy; best shapes found; from a machine-learned potential, ±3 kJ/mol)

isomer,energy
CC1=N[C@](C)(N)CN[C@H]1C=S,0
C/C(=C\C=S)NC(C)(N)C=N,13
CC(/C=C/[S-])=N\C(C)([NH3+])C=N,171